[R]CC(=O)O with phosphaethene (addition): computed barriers for 8 substituents R (electronic energies, gas phase; relative to separate molecules; lowest routes found; machine-learned potential)

R = propargyl: C#CCCC(=O)O.C=P → C#CC/C=C(\O)OPC

R,barrier / kcal/mol,reaction energy / kcal/mol
cyclopropyl,28.4 ± 0.6,-9.3 ± 0.6
phenoxy,28.4 ± 0.9,-11.0 ± 0.9
trifluoromethoxy,29.1 ± 0.8,-10.3 ± 0.8
methyl,29.4 ± 0.5,-7.1 ± 0.5
fluoro,30.1 ± 0.5,-5.5 ± 0.5
propargyl,30.1 ± 0.6,-8.4 ± 0.6
H,30.3 ± 0.4,-7.2 ± 0.4
acetoxy,31.6 ± 0.7,-7.7 ± 0.7